Computed reactions, easiest found (gas phase, no zero-point energy; products apart; ±0.5 kcal/mol)

Reactions of CO[C]CS(C)=O
→ COC1(C)CS1=O: barrier 34.2 kcal/mol, ΔE = -50.9 kcal/mol
→ CO/C=C/S(C)=O: barrier 35.0 kcal/mol, ΔE = -48.6 kcal/mol
→ COC(=O)CSC: barrier 37.4 kcal/mol, ΔE = -93.1 kcal/mol
→ C#COC.CSO: barrier 38.2 kcal/mol, ΔE = -5.9 kcal/mol
→ [CH2-][S+](O)C[C]OC: barrier 53.1 kcal/mol, ΔE = 24.1 kcal/mol